Computed reactions and their energies (gas phase, no zero-point energy; products apart; closed-shell steps only; machine-learned potential, ±0.6 kcal/mol)

N[C@@H]1SCCO[C@H]1Cl

| product | reaction energy (kcal/mol) |
|---|---|
| Cl.NC1=COCCS1 | 15.5 |
| N=CC(Cl)OCCS | 15.9 |
| [NH3+]C1SCCO[C-]1Cl | 64.8 |
| C=CS[C@@H](N)[C@@H](O)Cl | 6.4 |
| N/C(=C\Cl)SCCO | 7.8 |

---

C[C@@H]([BH2-][O+]1CC[C@@H]1N=N)CF

| product | reaction energy (kcal/mol) |
|---|---|
| CC(BOCCC1NN1)CF | -46.1 |

---

C/C(Cl)=C(/S)N(C)BO

| product | reaction energy (kcal/mol) |
|---|---|
| C/C(Cl)=C(/[S-])[NH+](C)BO | 27.5 |

---

CCN1CCCC(C)(OC)O1

| product | reaction energy (kcal/mol) |
|---|---|
| CC[NH+]([O-])CC/C=C(/C)OC | 35.0 |
| CCN[C@@H]1CC[C@@](C)(OC)O1 | -30.2 |
| C.CCN1CCC=C(OC)O1 | 22.7 |